Easiest reactions found, calculated (electronic energies, gas phase; reactants and products apart; closed-shell steps only; from a machine-learned potential)

reactant: C#CC/C=C/N(C)C.[SiH4]
product: C=C([SiH3])C/C=C/N(C)C
barrier: 52.4 ± 0.6 kcal/mol
reaction energy: -42.8 ± 0.6 kcal/mol

reactant: C#CC/C=C/N(C)C.[SiH4]
product: CN(C)/C=C/C/C=C/[SiH3]
barrier: 53.2 ± 0.6 kcal/mol
reaction energy: -43.5 ± 0.6 kcal/mol

reactant: C#CC/C=C/N(C)C.[SiH4]
product: CN(C)[C@H]1C=CC[C@@H]1[SiH3]
barrier: 54.6 ± 2.1 kcal/mol
reaction energy: -53.4 ± 0.6 kcal/mol

reactant: C#CC/C=C/N(C)C.[SiH4]
product: C.C#CC/C=C/N(C)[SiH3]
barrier: 81.6 ± 0.7 kcal/mol
reaction energy: -28.4 ± 0.6 kcal/mol

reactant: C#CC/C=C/N(C)C.[SiH4]
product: C#CC/C=C/NC.C[SiH3]
barrier: 89.1 ± 0.7 kcal/mol
reaction energy: -14.8 ± 0.6 kcal/mol

* * *

reactant: CN(C)/C=C/B(O)O.[SiH4]
product: CN(C)/C=C/BO.O[SiH3]
barrier: 33.0 ± 0.6 kcal/mol
reaction energy: 9.6 ± 0.6 kcal/mol

reactant: CN(C)/C=C/B(O)O.[SiH4]
product: CN(C)/C=C/[SiH3].OBO
barrier: 37.8 ± 0.7 kcal/mol
reaction energy: 5.8 ± 0.6 kcal/mol

reactant: CN(C)/C=C/B(O)O.[SiH4]
product: CN(/C=C/B(O)O)C[SiH3].[H][H]
barrier: 82.7 ± 0.7 kcal/mol
reaction energy: 8.9 ± 0.6 kcal/mol

* * *

reactant: CN(C)/C=C/S.CN(C)C
product: CNC.CS/C=C/N(C)C
barrier: 64.2 ± 0.7 kcal/mol
reaction energy: -3.0 ± 0.7 kcal/mol

* * *

reactant: CN(C)/C=C/CO.CN(C)C
product: CN(C)CC([CH-][NH+](C)C)CO
barrier: 74.6 ± 0.8 kcal/mol
reaction energy: 35.4 ± 0.8 kcal/mol

* * *

reactant: CN(C)/C=C/C(F)F.CN(C)C
product: CN(C)CC(CC(F)F)N(C)C
barrier: 78.9 ± 0.8 kcal/mol
reaction energy: -17.9 ± 0.8 kcal/mol

* * *

reactant: CN(C)/C=C\Br.CP(C)C
product: C.CN(C)/C(=C\Br)P(C)C
barrier: 101.9 ± 0.7 kcal/mol
reaction energy: -1.2 ± 0.7 kcal/mol